Isomers by computed energy, eV (gas phase, electronic energies; best shapes found)

CC1=NC(C)C=CN1C < C=C1NC(C)C=CN1C < C=C=NC(C)/C=C\NC < CC1=C[CH-][N+](C)=C(C)N1 < C=C1[N-]C(C)CC=[N+]1C
0.00, 0.44 ± 0.03, 1.54 ± 0.03, 1.88 ± 0.03, 2.07 ± 0.03

CC/P=C(\C)C=O < CC/P=C(/C)C=O < C=C1C(O)P1CC < C=C(C=[OH+])[P-]CC
0.00, 0.10 ± 0.02, 1.09 ± 0.02, 1.89 ± 0.09

C/C(=N\O)C(=O)CS < CC(=N\O)/C(O)=C/S < CC1(NO)SCC1=O
0.00, 0.17 ± 0.02, 0.53 ± 0.02

O=C(Br)CC1(O)CC1 < CC1(C(=O)Br)CCO1 < C=C(O)C1(Br)CCO1 < O[C@@]1(Br)C[C@]12CCO2 < OCCC1=CC1(O)Br
0.00, 0.16 ± 0.02, 0.76 ± 0.02, 1.51 ± 0.02, 1.63 ± 0.02

N=CC#CC(=O)Br < N=C=C=CC(=O)Br < [NH2+]=C=C=C=C([O-])Br
0.00, 0.01 ± 0.02, 1.06 ± 0.02

C[C@@H]1[C@H](C)C(=S)C[C@@H]1O < C=CC(=S)CC(O)CC < C/C=C1/CC(CC)OS1
0.00, 0.70 ± 0.03, 0.74 ± 0.03

CC(=N)/C(C)=C/[SiH2]S < CC(=N)[C@@H](C)[C@@H]1[SiH2]S1 < C/C(N)=C(C)/C=[SiH]/S < C[C@@H]1N2[C@H]([SiH2]S)[C@]12C
0.00, 0.41 ± 0.02, 0.96 ± 0.02, 1.43 ± 0.02

CC1=C(C)NPC(C)(N)C1 < CC(=N)C/C(C)=C(/C)NP < CC1=C(C)N[P-]C(C)([NH3+])C1
0.00, 0.81 ± 0.03, 1.77 ± 0.03

C=C(C#CCCl)SC < C=C=C(Cl)C(=C)SC < CSC(C)=C=C=CCl < C=C1[C-]=C(CCl)[S+]1C
0.00, 0.02 ± 0.02, 0.12 ± 0.02, 2.31 ± 0.02

N/C(O)=C/C=O < N/C(O)=C\C=O < NC1(O)C=CO1
0.00, 0.22 ± 0.02, 1.73 ± 0.02